Easiest calculated reactions found for N#CCB(O)O, by partner (electronic energies, gas phase; reactants and products apart; from a machine-learned potential, ±0.5 kcal/mol)

- imidazole → N=C(CB(O)O)C1C=NC=N1 (barrier 36.0 kcal/mol, reaction energy 9.2 kcal/mol)
- hydrogen fluoride → CC#N.OB(O)F (barrier 40.7 kcal/mol, reaction energy -29.1 kcal/mol)
- hydrogen cyanide → C=C=N.[C-]#[N+]B(O)O (barrier 41.2 kcal/mol, reaction energy 25.0 kcal/mol)
- isoprene → C=CC(C)(C)N=C=CB(O)O (barrier 42.9 kcal/mol, reaction energy 3.4 kcal/mol)
- silane → N#CCB(O)O[SiH3].[H][H] (barrier 49.3 kcal/mol, reaction energy -16.4 kcal/mol)
- ammonia → N=C(N)CB(O)O (barrier 51.3 kcal/mol, reaction energy -12.5 kcal/mol)